Calculated reactions (gas phase, electronic energies; relative to separate molecules)

reactant: C=C/[CH:1]=C(\C)[OH:2].C=C1C(C)[C:3]1=[O:4]
product: C=C[C@@H:1](C(C)=[O:2])[C@@:3]1([OH:4])C(=C)[C@@H]1C
bonds: broken O2–H5; formed C1–C3, H5–O4
barrier: 60 ± 2 kJ/mol
reaction energy: -139 ± 2 kJ/mol

reactant: C=C/[CH:1]=[C:2](\C)O.C[CH:5]1C(=[CH2:3])[C:4]1=O
product: C=C[C@@H:1]1[C@@:2](C)(O)[CH2:3]/C(=[CH:5]/C)[C:4]1=O
bonds: broken C4–C5; formed C1–C4, C2–C3
barrier: 130 ± 9 kJ/mol
reaction energy: -299 ± 2 kJ/mol